Calculated reaction energies (gas phase, no zero-point energy; reactants and products apart; closed-shell steps only)

**C[C@@H]1O[C@](C)(N)CS1**
- C=C(N)CSC(C)O: reaction energy +15.0 ± 0.6 kcal/mol
- CC(=N)CSC(C)O: reaction energy +8.1 ± 0.6 kcal/mol
- C=COC(C)(N)CS: reaction energy +22.4 ± 0.6 kcal/mol
- C=CSCC(C)(N)O: reaction energy +12.7 ± 0.6 kcal/mol
- C=C1CSC(C)O1.N: reaction energy +21.8 ± 0.6 kcal/mol
- CSC(C)OC(C)=N: reaction energy +7.9 ± 0.6 kcal/mol
- CC1(N)CSCCO1: reaction energy +1.7 ± 0.6 kcal/mol

**CCc1occ2c1CNC2**
- C/C=C/C1=C(C=O)CNC1: reaction energy +4.0 ± 0.8 kcal/mol
- C=NCc1ccoc1CC: reaction energy +5.0 ± 0.7 kcal/mol
- C=NCc1coc(CC)c1: reaction energy +4.9 ± 0.7 kcal/mol
- C=NCC1=C=C(CC)OC1: reaction energy +65.7 ± 0.7 kcal/mol

**N[C@@H]1CC[C@@]1(S)N=S**
- NC1CCC(=S)N1S: reaction energy -46.3 ± 2.1 kcal/mol

**CO[C@@H](C)[C@H](S)Cl**
- COC(C)C=S.Cl: reaction energy +15.5 ± 0.5 kcal/mol
- CCOC.S=CCl: reaction energy +23.1 ± 0.5 kcal/mol

**C=C(O)C(=C)CCO**
- OCCC1=C(O)CC1: reaction energy +6.7 ± 0.3 kcal/mol
- C=C1CCOC1(C)O: reaction energy -12.5 ± 0.3 kcal/mol
- CC1(CCO)CC1=O: reaction energy +13.8 ± 0.3 kcal/mol
- C=C(CCO)C(C)=O: reaction energy -10.4 ± 0.3 kcal/mol
- C/C(O)=C1\CCOC1: reaction energy -5.9 ± 0.3 kcal/mol
- C=C(O)C1CCOC1: reaction energy -5.2 ± 0.3 kcal/mol
- C=C=O.C=CCCO: reaction energy +20.3 ± 0.3 kcal/mol

**C=CC(OC)OC(C)(C)Cl**
- C=CC(OC)OC(=C)C.Cl: reaction energy +20.4 ± 0.7 kcal/mol
- C/C=C\OC(C)(C)Cl.C=O: reaction energy +11.4 ± 0.7 kcal/mol
- C=C=COC(C)(C)Cl.CO: reaction energy +35.3 ± 0.7 kcal/mol

**COC(N)(S)/C(O)=C/N**
- CO.N/C=C(\[O-])C(=[NH2+])S: reaction energy +16.2 ± 0.7 kcal/mol
- COC(=S)/C(O)=C/N.N: reaction energy -7.0 ± 0.6 kcal/mol
- CO.N/C=C(\O)C(N)=S: reaction energy -5.9 ± 0.6 kcal/mol
- COC([NH3+])([S-])/C(O)=C/N: reaction energy +11.1 ± 0.7 kcal/mol
- CO.N=C(S)/C(O)=C/N: reaction energy +5.7 ± 0.6 kcal/mol

**CN1[C@@H](O)O[C@H](F)[C@]1(C)CN**
- CN[C@@](C)(CN)[C@@H](F)OC=O: reaction energy +1.4 ± 0.8 kcal/mol
- CN(C=O)[C@@](C)(CN)[C@H](O)F: reaction energy -6.5 ± 0.8 kcal/mol
- C=C(CN)N(C)C(O)OCF: reaction energy +21.8 ± 0.8 kcal/mol
- C=N.C[C@@H]1[C@@H](F)O[C@H](O)N1C: reaction energy +23.3 ± 0.8 kcal/mol
- CN(C(=O)O)C(C)(CN)CF: reaction energy -13.5 ± 0.8 kcal/mol

**C=CCC(=C)O.CC[C@@H]1C[C@H]1S**
- C=CC[C@@](C)(O)S[C@@H]1C[C@H]1CC: reaction energy -22.8 ± 0.8 kcal/mol
- C=CC[C@](C)(O)S[C@@H]1C[C@H]1CC: reaction energy -22.5 ± 0.8 kcal/mol

**C=C(Cl)OC(C)Cl**
- C=CCl.CC(=O)Cl: reaction energy -0.5 ± 0.5 kcal/mol
- C=COC(=C)Cl.Cl: reaction energy +22.4 ± 0.5 kcal/mol
- C#COC(C)Cl.Cl: reaction energy +41.3 ± 0.5 kcal/mol
- C=C(Cl)Cl.CC=O: reaction energy +13.8 ± 0.5 kcal/mol
- C=C(Cl)OCCCl: reaction energy +4.2 ± 0.5 kcal/mol

**C=CO[B-](O)(O)C(C)=O**
- C=[C-][OH+][B-](O)(O)C(C)=O: reaction energy +57.0 ± 0.6 kcal/mol

**C[C@@H]1CC[C@H](C)P1C**
- C/C=C/CC(C)PC: reaction energy +21.1 ± 0.6 kcal/mol
- C=PC(C)CCCC: reaction energy +24.7 ± 0.6 kcal/mol